Computed reactions, easiest found (gas phase, no zero-point energy; relative to separate molecules; products in contact; ±4 kJ/mol)

Start: C=CC(S)=C=O.NC1=NCCC1
- C=CC([S-])=C=O.NC1=[NH+]CCC1: Ea = -17 kJ/mol, ΔE -32 kJ/mol  (hydrogen transfer between molecules)
- CC(C(S)=C=O)N1CCCC1=N: Ea = 174 kJ/mol, ΔE -79 kJ/mol  (addition)
- C=CC(S)C(=O)NC1=NCCC1: Ea = 187 kJ/mol, ΔE -112 kJ/mol  (addition)